Computed reactions, easiest found (electronic energies, gas phase; products apart; closed-shell steps only)

Reactions of C=C=C1C(C)=C(OC)SC1O
- C=C=C(C=O)/C(C)=C(\S)OC: barrier 163 ± 3 kJ/mol; energy change +45 ± 3 kJ/mol
- C=C=C(C=O)C(C)C(=S)OC: barrier 168 ± 3 kJ/mol; energy change -25 ± 3 kJ/mol
- C=C=C1C(O)SC(=O)C1(C)C: barrier 207 ± 9 kJ/mol; energy change -110 ± 3 kJ/mol  ([1,3] shift of a group)

---

Reactions of C=C(NC)C(Cl)C(C)=S
- C/[NH+]=C1/C[C@](C)([S-])[C@H]1Cl: barrier 179 ± 3 kJ/mol; energy change +165 ± 3 kJ/mol  (ring closure (ring of 4))
- C=C(S)C(Cl)/C(C)=N/C: barrier 181 ± 3 kJ/mol; energy change +5 ± 3 kJ/mol
- C/N=C(/C)C(Cl)C(C)=S: barrier 267 ± 3 kJ/mol; energy change -3 ± 3 kJ/mol  ([1,3] hydrogen shift)
- C=C(NC)/C(Cl)=C(\C)S: barrier 285 ± 3 kJ/mol; energy change -2 ± 3 kJ/mol  ([1,3] hydrogen shift)

---

Reactions of CC1NCS/C(=C/S)N1
- CC1N=C(CS)SCN1: barrier 173 ± 3 kJ/mol; energy change -23 ± 3 kJ/mol
- C=NC(C)N/C(S)=C\S: barrier 198 ± 3 kJ/mol; energy change +71 ± 3 kJ/mol
- C=NC(C)NC(=S)CS: barrier 214 ± 3 kJ/mol; energy change +1 ± 3 kJ/mol
- C/C=N/CSC(=N)CS: barrier 217 ± 3 kJ/mol; energy change +36 ± 3 kJ/mol
- C/C=N\CSC(=N)CS: barrier 221 ± 3 kJ/mol; energy change +50 ± 3 kJ/mol
- C/C=N/CS/C(N)=C/S: barrier 242 ± 3 kJ/mol; energy change +40 ± 3 kJ/mol
- CC(N=C=CS)NCS: barrier 303 ± 3 kJ/mol; energy change +116 ± 3 kJ/mol

---

Reactions of COC1=C2NNSB2CO1
- C=[b-]1s[nH][nH+]c1C(=O)OC: barrier 135 ± 3 kJ/mol; energy change +21 ± 9 kJ/mol  (ring opening)

---

Reactions of CC1(ON=S)C=C1O
- CC1=CC1(O)SN=O: barrier 75 ± 3 kJ/mol; energy change -51 ± 2 kJ/mol  ([3,3] sigmatropic shift)
- CC1=C(O)C1SN=O: barrier 88 ± 2 kJ/mol; energy change -45 ± 2 kJ/mol  ([3,3] sigmatropic shift)
- CC1=CC1=O.ON=S: barrier 103 ± 2 kJ/mol; energy change +10 ± 2 kJ/mol
- CC(=O)/C=C(/O)N=S: barrier 146 ± 2 kJ/mol; energy change -303 ± 9 kJ/mol

---

Reactions of C/C=C(/N)C12C[BH-]1[S+]2C
- C=C(BSC)/C(N)=C\C: barrier 57 ± 3 kJ/mol; energy change -142 ± 3 kJ/mol
- C[S+]1[BH-]2CC=C(N)C21C: barrier 71 ± 3 kJ/mol; energy change -141 ± 3 kJ/mol
- C=[S+][BH-]1C/C1=C(\N)CC: barrier 183 ± 3 kJ/mol; energy change +53 ± 3 kJ/mol
- C/C=C(/N)C1=[S+][BH-](C)C1: barrier 194 ± 3 kJ/mol; energy change -82 ± 3 kJ/mol

---

Reactions of C[C@H](F)O[C@H]1CCN(O)S1
- C[C@H](F)O[C@H]1CC=NS1.O: barrier 197 ± 3 kJ/mol; energy change -117 ± 3 kJ/mol  (loss of water)
- C=COC1CCN(O)S1.F: barrier 233 ± 3 kJ/mol; energy change +92 ± 3 kJ/mol  (loss of hydrogen fluoride)
- C[C@H](F)O[C@H](S)CCN=O: barrier 242 ± 3 kJ/mol; energy change +54 ± 3 kJ/mol

---

Reactions of C#CSC(C)(N)F
- C=C=S.CC(=N)F: barrier 113 ± 2 kJ/mol; energy change -4 ± 2 kJ/mol
- C#CS.CC(=N)F: barrier 159 ± 2 kJ/mol; energy change +62 ± 2 kJ/mol
- C=C(N)F.C=C=S: barrier 170 ± 2 kJ/mol; energy change +45 ± 2 kJ/mol
- C#CSC(C)=N.F: barrier 171 ± 2 kJ/mol; energy change +37 ± 2 kJ/mol  (loss of hydrogen fluoride)
- C#CSC(=C)N.F: barrier 200 ± 2 kJ/mol; energy change +75 ± 2 kJ/mol  (loss of hydrogen fluoride)

---

Reactions of C[C@H](O)[C@@H]1C[C@@H]1Cl
- C=C[C@@H]1O[C@H]1C.Cl: barrier 216 ± 2 kJ/mol; energy change +88 ± 2 kJ/mol  (loss of hydrogen chloride)
- C=C[C@@H]1C[C@@H]1Cl.O: barrier 308 ± 2 kJ/mol; energy change +68 ± 2 kJ/mol  (loss of water)
- C/C=C1\CC1Cl.O: barrier 321 ± 2 kJ/mol; energy change +105 ± 2 kJ/mol  (loss of water)
- C/C(Cl)=C/C(C)O: barrier 325 ± 2 kJ/mol; energy change -40 ± 2 kJ/mol
- CC=O.ClC1CC1: barrier 381 ± 2 kJ/mol; energy change +69 ± 2 kJ/mol  (loss of acetaldehyde)
- C.O=C[C@@H]1C[C@@H]1Cl: barrier 386 ± 2 kJ/mol; energy change +54 ± 2 kJ/mol  (loss of methane)

---

Reactions of CC#C[C@]1(F)C[C@H]1CCl
- CC=C=C(F)C/C=C\Cl: barrier 244 ± 3 kJ/mol; energy change -18 ± 3 kJ/mol
- CC(F)=C=C1CC1CCl: barrier 297 ± 3 kJ/mol; energy change +37 ± 3 kJ/mol  ([1,3] shift of a group)
- C=C1CC1(F)C#CC.Cl: barrier 302 ± 3 kJ/mol; energy change +128 ± 3 kJ/mol  (loss of hydrogen chloride)
- CC#CC(C)(F)/C=C/Cl: barrier 304 ± 3 kJ/mol; energy change -35 ± 3 kJ/mol
- C=C=C=C(F)CCCCl: barrier 309 ± 3 kJ/mol; energy change +3 ± 3 kJ/mol
- CC#CC1=CC1CCl.F: barrier 311 ± 3 kJ/mol; energy change +128 ± 3 kJ/mol  (loss of hydrogen fluoride)
- C=C=C=C(F)C(C)CCl: barrier 313 ± 3 kJ/mol; energy change +5 ± 3 kJ/mol

---

Reactions of CC[C@H](Cl)S[C@@H](C)O
- C/C=C/SC(C)O.Cl: barrier 183 ± 2 kJ/mol; energy change +68 ± 2 kJ/mol  (loss of hydrogen chloride)
- CC=O.CCC(S)Cl: barrier 203 ± 2 kJ/mol; energy change +60 ± 2 kJ/mol  (loss of acetaldehyde)
- C=CO.CCC(S)Cl: barrier 269 ± 2 kJ/mol; energy change +99 ± 2 kJ/mol
- C=CSC(Cl)CC.O: barrier 312 ± 2 kJ/mol; energy change +65 ± 2 kJ/mol  (loss of water)
- C[CH-][S+](O)C(Cl)CC: barrier 335 ± 3 kJ/mol; energy change +192 ± 2 kJ/mol  ([1,2] shift of a group)

---

Reactions of O=C1OC=CCC1S
- O[C@]12OC=CC[C@H]1S2: barrier 150 ± 2 kJ/mol; energy change +76 ± 2 kJ/mol
- O=CCCC1SC1=O: barrier 178 ± 2 kJ/mol; energy change +71 ± 2 kJ/mol
- O=C1SC1C/C=C\O: barrier 192 ± 2 kJ/mol; energy change +107 ± 2 kJ/mol
- O=C1OC[C@H]2C[C@@H]1S2: barrier 239 ± 9 kJ/mol; energy change +10 ± 2 kJ/mol
- C=CCOC(=O)C=S: barrier 257 ± 2 kJ/mol; energy change +95 ± 2 kJ/mol
- C=CC=O.O=C=CS: barrier 285 ± 3 kJ/mol; energy change +182 ± 2 kJ/mol  (retro-[4+2] cycloaddition)
- OC1=C(S)CC=CO1: barrier 299 ± 2 kJ/mol; energy change +54 ± 2 kJ/mol  ([1,3] hydrogen shift)
- O=C/C=C\C(S)C=O: barrier 318 ± 2 kJ/mol; energy change +95 ± 2 kJ/mol
- O=CO/C=C\CC=S: barrier 376 ± 9 kJ/mol; energy change +84 ± 2 kJ/mol